Computed reactions, easiest found (electronic energies, gas phase; reactants and products apart; closed-shell steps only)

Start: CS[C@@H]1SCC[C@@H]1C
  CS/C=C(/C)CCS   activation energy 68 ± 2 kcal/mol; ΔE 16 ± 1 kcal/mol
  CSC1(C)CCSC1   activation energy 93 ± 1 kcal/mol; ΔE 0 ± 1 kcal/mol
  C[C@H]1CCCS[C@@H]1S   activation energy 99 ± 2 kcal/mol; ΔE -2 ± 1 kcal/mol

Start: C[C@@H](N)CC[C@H](N)S
  C[C@@H](N)CC[C@H]([NH3+])[S-]   activation energy 31 ± 1 kcal/mol; ΔE 21 ± 1 kcal/mol  ([1,3] hydrogen shift)
  CC(N)CCC=N.S   activation energy 41 ± 1 kcal/mol; ΔE 15 ± 1 kcal/mol  (loss of hydrogen sulfide)
  C[C@@H]1CC[C@H](N)S1.N   activation energy 68 ± 1 kcal/mol; ΔE -5 ± 1 kcal/mol  (loss of ammonia)
  CC(N)C/C=C/S.N   activation energy 73 ± 1 kcal/mol; ΔE 14 ± 1 kcal/mol  (loss of ammonia)
  CCC(C)N.NC=S   activation energy 76 ± 1 kcal/mol; ΔE 6 ± 1 kcal/mol
  C=CCCC(N)S.N   activation energy 76 ± 1 kcal/mol; ΔE 16 ± 1 kcal/mol  (loss of ammonia)
  C[C@@H](N)C[C@H](N)CS   activation energy 81 ± 1 kcal/mol; ΔE -1 ± 1 kcal/mol

Start: CO[C@@H]1N[C@@H]1C.O/C=C/NS
  CO[C@H]1[C@@H](C)N1[C@@H](O)CNS   activation energy 53 ± 1 kcal/mol; ΔE -25 ± 1 kcal/mol  (addition)
  C[C@@H](O)[C@H](NS)O[C@@H]1N[C@@H]1C   activation energy 76 ± 1 kcal/mol; ΔE -36 ± 1 kcal/mol

Start: C=NC(=C=O)N1CC1
  O=C1CN=C1N1CC1   activation energy 20 ± 1 kcal/mol; ΔE -14 ± 1 kcal/mol  (ring closure (ring of 4))
  C=NC(=C=O)[N+](=C)[CH2-]   activation energy 44 ± 1 kcal/mol; ΔE 23 ± 1 kcal/mol  (ring opening)
  C#N.OC#CN1CC1   activation energy 60 ± 1 kcal/mol; ΔE 33 ± 1 kcal/mol  (loss of hydrogen cyanide)
  C1=NC1.CN=C=C=O   activation energy 64 ± 1 kcal/mol; ΔE 46 ± 1 kcal/mol

Start: CC(C)(SF)C(F)C(=N)O
  CC(C)(SF)C(F)C(N)=O   activation energy 35 ± 1 kcal/mol; ΔE -14 ± 1 kcal/mol  ([1,3] hydrogen shift)
  CC(C)(SF)C(F)C#N.O   activation energy 70 ± 1 kcal/mol; ΔE 13 ± 1 kcal/mol  (loss of water)
  CS[C@@](C)(F)[C@@H](F)C(=N)O   activation energy 71 ± 1 kcal/mol; ΔE -9 ± 1 kcal/mol
  CC1(C)SN[C@@](O)(F)[C@H]1F   activation energy 78 ± 2 kcal/mol; ΔE -14 ± 1 kcal/mol
  CC(C)(SF)C(O)F.[C-]#[NH+]   activation energy 113 ± 1 kcal/mol; ΔE 31 ± 1 kcal/mol

Start: CC(=C=S)C1(S)CN1C
  CNCC(=S)C(C)=C=S   activation energy 27 ± 1 kcal/mol; ΔE -19 ± 1 kcal/mol
  C=NC/C(S)=C(/C)C=S   activation energy 32 ± 1 kcal/mol; ΔE -21 ± 1 kcal/mol
  [CH2-]/[N+](C)=C(\S)C(C)=C=S   activation energy 37 ± 1 kcal/mol; ΔE 14 ± 1 kcal/mol  (ring opening)
  C[C@@H](C#[S+])[C@]1([S-])CN1C   activation energy 44 ± 1 kcal/mol; ΔE 38 ± 2 kcal/mol  ([1,3] hydrogen shift)
  CC1=[C-][SH+]SC12CN2C   activation energy 51 ± 1 kcal/mol; ΔE 38 ± 1 kcal/mol
  CC(=C=S)C(=S)N(C)C   activation energy 58 ± 1 kcal/mol; ΔE -27 ± 1 kcal/mol